Computed reactant, transition state and product (gas phase, no zero-point energy; machine-learned potential, ±0.5 kcal/mol)

CCc1ccc(O)cc1 → CCC1=CCC(=O)C=C1 (hydrogen shift)

Start (Å)
C -0.136 0.953 -0.897
C -0.340 0.201 -2.050
C -0.055 -1.158 -2.046
C 0.437 -1.761 -0.893
C 0.636 -0.997 0.246
C 0.354 0.371 0.268
O -0.229 -1.951 -3.144
C 0.535 1.173 1.528
C -0.609 0.963 2.517
H -0.360 2.012 -0.912
H -0.718 0.671 -2.949
H 0.660 -2.818 -0.907
H 1.022 -1.471 1.140
H -0.577 -1.416 -3.859
H 1.478 0.896 2.002
H 0.611 2.231 1.274
H -0.693 -0.088 2.790
H -1.559 1.267 2.077
H -0.453 1.540 3.428

Saddle point (Å), 73 kcal/mol above the start
C 1.083 -0.541 0.328
C 1.659 -1.135 -0.768
C 0.791 -1.380 -1.858
C -0.490 -0.731 -1.951
C -1.035 -0.147 -0.761
C -0.273 -0.083 0.374
O 0.876 -2.304 -2.749
C -0.781 0.548 1.642
C -0.206 1.944 1.871
H 1.675 -0.444 1.231
H 2.661 -1.536 -0.749
H -0.655 -0.204 -2.890
H -2.025 0.292 -0.775
H -0.458 -1.913 -2.721
H -1.870 0.603 1.601
H -0.532 -0.091 2.492
H -0.569 2.370 2.806
H -0.485 2.611 1.057
H 0.883 1.915 1.916

Product (Å), 18 kcal/mol from the start
C 1.082 -0.574 0.330
C 1.625 -1.211 -0.724
C 0.847 -1.452 -1.943
C -0.572 -0.915 -1.982
C -1.064 -0.249 -0.739
C -0.294 -0.081 0.347
O 1.310 -2.057 -2.893
C -0.779 0.610 1.590
C -0.090 1.954 1.819
H 1.679 -0.422 1.222
H 2.641 -1.582 -0.713
H -0.624 -0.221 -2.826
H -2.084 0.114 -0.736
H -1.225 -1.746 -2.258
H -1.857 0.755 1.518
H -0.602 -0.039 2.452
H -0.443 2.419 2.739
H -0.292 2.633 0.991
H 0.990 1.837 1.897

Bond lengths, start to saddle to product (Å; atoms in order): O7–H14 0.96, 1.39, 2.63; C2–H14 2.44, 2.98, 3.28


N#CCCC(=O)/N=C/C(F)F → O=C1CC=C=NC(C(F)F)N1

Start (Å)
C 1.547 -0.657 -1.027
C 1.398 -0.009 0.329
O 2.241 0.686 0.834
N 0.210 -0.377 1.012
C -0.590 0.547 1.347
C 0.251 -0.655 -1.845
C -0.269 0.703 -2.004
N -0.657 1.790 -2.070
C -1.835 0.182 2.100
F -2.911 0.415 1.310
F -1.947 0.979 3.187
H 1.857 -1.690 -0.866
H 2.345 -0.135 -1.548
H -0.440 1.602 1.112
H -0.513 -1.254 -1.352
H 0.428 -1.084 -2.829
H -1.838 -0.860 2.411

Saddle point (Å), 50 kcal/mol above the start
C 1.610 -0.658 -1.251
C 1.519 -0.200 0.191
O 2.327 0.385 0.850
N 0.183 -0.469 0.663
C -0.465 0.523 1.227
C 0.207 -0.479 -1.782
C -0.374 0.771 -1.587
N -0.784 1.756 -1.095
C -1.850 0.280 1.736
F -2.552 -0.439 0.822
F -2.476 1.453 1.936
H 1.879 -1.716 -1.270
H 2.398 -0.098 -1.751
H 0.040 1.454 1.447
H -0.308 -0.925 -0.214
H -0.218 -1.173 -2.490
H -1.858 -0.283 2.672

Product (Å), 29 kcal/mol from the start
C 1.598 -0.694 -1.254
C 1.510 -0.223 0.196
O 2.359 0.432 0.737
N 0.256 -0.486 0.840
C -0.537 0.726 0.925
C 0.291 -0.308 -1.945
C -0.344 0.674 -1.333
N -0.607 1.436 -0.407
C -1.905 0.397 1.475
F -2.518 -0.496 0.650
F -2.669 1.504 1.519
H 1.670 -1.784 -1.272
H 2.503 -0.286 -1.698
H -0.041 1.434 1.585
H -0.266 -1.166 0.299
H -0.174 -0.937 -2.684
H -1.849 -0.043 2.470

Changing bonds at start, saddle and product (Å; atoms numbered as listed): C6–H15 1.09, 1.71, 2.47; N4–H15 2.62, 1.10, 1.01; C5–N8 3.64, 2.65, 1.51


C#CCc1cccc(C#C)c1 → C#CC1=C[C@]23C=C[C@@H]1C=C2C3

Start (Å)
C -0.586 0.295 -0.522
C 0.291 1.201 -1.126
C 1.668 0.964 -1.077
C 2.150 -0.163 -0.430
C 1.273 -1.060 0.168
C -0.101 -0.836 0.124
C -0.221 2.359 -1.793
C -0.650 3.338 -2.353
C -1.057 -1.799 0.790
C -1.386 -1.395 2.159
C -1.649 -1.050 3.282
H -1.650 0.486 -0.561
H 2.343 1.664 -1.547
H 3.216 -0.346 -0.391
H 1.656 -1.936 0.672
H -1.028 4.197 -2.849
H -1.978 -1.867 0.209
H -0.619 -2.798 0.809
H -1.882 -0.745 4.271

Saddle point (Å), 64 kcal/mol above the start
C -0.707 -0.163 -1.079
C -0.062 0.995 -0.756
C 0.974 0.860 0.257
C 1.832 -0.292 0.073
C 1.203 -1.448 -0.250
C -0.221 -1.354 -0.440
C -0.496 2.281 -1.183
C -0.848 3.386 -1.526
C -1.114 -2.038 0.532
C -0.778 -0.926 1.466
C -0.157 0.154 1.714
H -1.648 -0.163 -1.613
H 1.427 1.777 0.611
H 2.876 -0.251 0.350
H 1.686 -2.414 -0.191
H -1.163 4.350 -1.837
H -2.168 -2.062 0.271
H -0.770 -3.004 0.890
H -0.077 0.823 2.549

Product (Å), 52 kcal/mol from the start
C -0.802 -0.142 -1.015
C -0.202 1.005 -0.645
C 0.756 0.827 0.544
C 1.753 -0.248 0.123
C 1.178 -1.398 -0.245
C -0.318 -1.293 -0.192
C -0.387 2.280 -1.242
C -0.514 3.385 -1.713
C -1.211 -2.144 0.678
C -0.650 -0.919 1.247
C -0.106 0.197 1.682
H -1.539 -0.227 -1.799
H 1.226 1.763 0.828
H 2.816 -0.059 0.132
H 1.698 -2.294 -0.549
H -0.634 4.348 -2.142
H -2.272 -2.153 0.458
H -0.815 -3.087 1.035
H -0.187 0.667 2.650

Changing bonds at start, saddle and product (Å; atoms numbered as listed): C3–C11 5.84, 1.98, 1.56; C6–C10 2.47, 2.03, 1.52